Calculated reactions and barriers (electronic energies, gas phase; relative to separate molecules; products apart, ions in contact; closed-shell steps only; from a machine-learned potential)

NCC(N=[NH:2])=[CH2:1].OCC1(S)[CH:3]=[CH:4]1 → NCC1=N[NH:2][C@@H:4]2[C@](S)(CO)[C@@H:3]2[CH2:1]1 ([4+2] cycloaddition): formed C1–C3, N2–C4; activation energy 18.0 ± 0.8 kcal/mol   ΔE -72.4 ± 0.8 kcal/mol

N=NC(=[CH2:1])[CH2:2]N.OCC1(S)[CH:3]=[CH:4]1 → N=N/C([CH2:1][C@H:4]1[C@](S)(CO)[CH2:3]1)=[CH:2]\N (addition): broken C2–H5; formed C1–C4, H5–C3; activation energy 25.6 ± 0.9 kcal/mol   ΔE -60.6 ± 0.8 kcal/mol

NCC(N=[NH:2])=[CH2:1].OCC1([SH:3])C=C1 → NC/C(=N/[NH:2][S:3]C1(CO)C=C1)[CH3:1] (addition): broken S3–H4; formed C1–H4, N2–S3; activation energy 30.6 ± 0.8 kcal/mol   ΔE -22.9 ± 0.9 kcal/mol

C=C(CN)N=[NH:1].O[CH2:2]C1(S)C=C1 → C=C(CN)[N-][NH2+:1][CH:2](O)C1(S)C=C1 (addition): broken C2–H3; formed N1–C2, N1–H3; activation energy 41.1 ± 2.2 kcal/mol   ΔE 0.9 ± 0.8 kcal/mol

N=N[C:2](CN)=[CH2:1].SC1(C[OH:3])C=C1 → N=N[C:2](CN)([CH3:1])[O:3]CC1(S)C=C1 (addition): broken O3–H4; formed C1–H4, C2–O3; activation energy 51.7 ± 0.8 kcal/mol   ΔE -17.8 ± 0.8 kcal/mol

N[C@@H]1C[C@@H:3](C=[S:4])[C:2](=C=[CH2:1])N1 → NC1C/[CH:3]=C/[S:4][CH2:1]C#[C:2]N1 ([3,3] sigmatropic shift): broken C2–C3; formed C1–S4; activation energy 25.3 ± 0.7 kcal/mol   ΔE 11.7 ± 0.7 kcal/mol

C=[C:1]=C1[C@H](C=S)C[C@@H:3]([NH2:4])[NH:2]1 → C=[CH:1]C(C(C=S)C[CH:3]=[NH:4])=[NH:2] (rearrangement): broken N2–C3, N4–H5; formed C1–H5; activation energy 45.8 ± 0.7 kcal/mol   ΔE -6.5 ± 0.7 kcal/mol

C=[C:1]=C1N[C@H](N)C[C@H:2]1[CH:3]=[S:4] → C=[C:1]1C2=[C:2](CC(N)N2)[CH2:3][S:4]1 (rearrangement): broken C2–H5; formed C1–S4, C3–H5; activation energy 47.4 ± 0.7 kcal/mol   ΔE -34.9 ± 0.7 kcal/mol

C=[C:1]=C1[C@H](C=S)C[C@@H](N)[NH:2]1 → C=[CH:1]C1=[N:2][C@H](N)C[C@H]1C=S ([1,3] hydrogen shift): broken N2–H3; formed C1–H3; activation energy 53.9 ± 0.7 kcal/mol   ΔE -22.7 ± 0.7 kcal/mol

C=C=C1[C@H](C=S)C[C@@H:2]([NH2:3])[NH:1]1 → C=C=C(C(C=S)C[CH:2]=[NH:3])[NH2:1] (rearrangement): broken N1–C2, N3–H4; formed N1–H4; activation energy 59.4 ± 0.7 kcal/mol   ΔE 10.6 ± 0.7 kcal/mol

C=C(CC)[CH:1]([NH:2]C)[O:3][NH2:4] → C=C(CC)/[CH:1]=[N:2]\C.[O-:3][NH3+:4] (fragmentation): broken C1–O3, N2–H5; formed N4–H5; activation energy 36.9 ± 0.6 kcal/mol   ΔE 41.1 ± 0.6 kcal/mol

CC[C:2](C(NC)[O:3][NH2:4])=[CH2:1] → CC[C@:2]1([CH2:1][NH2:4])[C@@H](NC)[O:3]1 (rearrangement): broken O3–N4; formed C1–N4, C2–O3; activation energy 63.5 ± 2.1 kcal/mol   ΔE -27.9 ± 0.6 kcal/mol

C=C(CC)[CH:1](NC)[O:2][NH2:3] → C=C(CC)[C:1](NC)=[O:2].[NH3:3] (loss of ammonia): broken C1–H4, O2–N3; formed N3–H4; activation energy 71.7 ± 0.6 kcal/mol   ΔE -52.7 ± 0.6 kcal/mol

C[O:3][CH:1]([O-])[c:2]1ccc(C#N)cc1 → C[O:3][C:2]1([CH:1]=O)C=C[C-](C#N)C=C1 ([1,2] shift of a group): broken C1–O3; formed C2–O3; activation energy 15.4 ± 0.8 kcal/mol   ΔE 14.4 ± 0.8 kcal/mol

C[O:3][CH:1]([O-])c1ccc(C#N)c[cH:2]1 → C[O:3][CH:2]1C=C(C#N)C=C/C1=[CH:1]\[O-] (shift of a group): broken C1–O3; formed C2–O3; activation energy 20.4 ± 0.8 kcal/mol   ΔE 5.0 ± 0.8 kcal/mol

N#Cc1ccc([CH:1]([O-])[O:3][CH3:2])cc1 → N#Cc1ccc([CH:1]=O)cc1.[CH2-:2][OH:3] (fragmentation): broken C1–O3, C2–H4; formed O3–H4; activation energy 72.5 ± 1.0 kcal/mol   ΔE 34.7 ± 2.2 kcal/mol

C#CCC/[N:1]=C(\[O-])[NH2:2] → C#CCC[NH:1]C([O-])=[NH:2] ([1,3] hydrogen shift): broken N2–H3; formed N1–H3; activation energy 40.4 ± 0.6 kcal/mol   ΔE 1.9 ± 0.6 kcal/mol

CC[CH2:4][CH2:3][S:2]N=[CH2:1] → CC[CH:4]=[CH2:3].N([CH3:1])=[S:2] (fragmentation): broken S2–C3, C4–H5; formed C1–H5; activation energy 54.6 ± 0.5 kcal/mol   ΔE 40.4 ± 2.1 kcal/mol

C=N[S:1][CH2:2][CH2:3]CC → C=N[SH:1].CC[CH:3]=[CH2:2] (fragmentation): broken S1–C2, C3–H4; formed S1–H4; activation energy 76.5 ± 2.1 kcal/mol   ΔE 26.3 ± 0.5 kcal/mol

CC[CH2:3]CS[N:2]=[CH2:1] → CC[CH:3]1CS[NH:2][CH2:1]1 (rearrangement): broken C3–H4; formed C1–C3, N2–H4; activation energy 90.5 ± 0.5 kcal/mol   ΔE -12.2 ± 0.5 kcal/mol

CC[SiH:1]1C(=C(O)[OH:3])[CH2:2]1 → CC/[SiH:1]=C(\C(O)=[O:3])[CH3:2] (rearrangement): broken Si1–C2, O3–H4; formed C2–H4; activation energy 32.6 ± 0.6 kcal/mol   ΔE -22.4 ± 0.6 kcal/mol

CC[SiH]1C[C:1]1=C(O)[OH:2] → CC[Si@@H]1C[C@H:1]1C(O)=[O:2] ([1,3] hydrogen shift): broken O2–H3; formed C1–H3; activation energy 39.4 ± 0.6 kcal/mol   ΔE -31.4 ± 0.6 kcal/mol

CC[SiH]1CC1=[C:1]([OH:2])[OH:3] → CC[SiH]1CC1=[C:1]=[O:3].[OH2:2] (loss of water): broken C1–O2, O3–H4; formed O2–H4; activation energy 47.7 ± 0.6 kcal/mol   ΔE 5.3 ± 0.6 kcal/mol

C/C(S)=C/C=[CH2:2].CC(P)(Cl)O[NH2:1] → CC(=[SH+])/C=C/[CH3:2].CC(P)(Cl)O[NH-:1] (hydrogen transfer between molecules): broken N1–H3; formed H3–C2; activation energy 55.0 ± 2.2 kcal/mol   ΔE 44.7 ± 2.2 kcal/mol